Easiest reactions found, calculated (electronic energies, gas phase; from a machine-learned potential)

# C=C1NC(CCC)=C1S

| product | barrier (kJ/mol) | reaction energy (kJ/mol) | kind |
|---|---|---|---|
| C=C=C(S)C(=N)CCC | 132 ± 3 | -14 ± 3 | ring opening |
| CCCC1=C([S-])C(C)=[NH+]1 | 232 ± 3 | +124 ± 9 | [1,4] hydrogen shift |
| CCCC1=C(S)C(C)=N1 | 286 ± 3 | +78 ± 3 | [1,3] hydrogen shift |